Calculated reaction energies (gas phase, no zero-point energy; products apart; closed-shell steps only; machine-learned potential, ±0.03 eV)

From CO[C@@]12C(=S)[C@H]1[C@H]2O
→ CO/C(C=C=S)=C/O: ΔE = -0.70 eV
→ COC(=C=S)/C=C/O: ΔE = -0.58 eV
→ C[O+]=C=C([S-])/C=C\O: ΔE = 0.46 eV

From O=C=NC1=C(CPCl)SC1
→ C=C(N=C=O)C(=S)CPCl: ΔE = -0.13 eV  (ring opening)
→ O=C/N=C1/CSC12CP2Cl: ΔE = 0.46 eV
→ O=C1N=C2CSC2CP1Cl: ΔE = -0.23 eV
→ [O-]C1=NC23C[S+]2C13CPCl: ΔE = 1.74 eV
→ O=CN1C2=C(CP1Cl)SC2: ΔE = -0.39 eV

From CCC1=CC=CN(C=O)C1
→ C=C(/C=C\C=N\C=O)CC: ΔE = 1.14 eV  (ring opening)
→ CCc1ccc[n+]([CH-]O)c1: ΔE = 1.55 eV  ([1,4] hydrogen shift)
→ CCC1(C=O)C=CC=NC1: ΔE = 0.75 eV  ([1,5] shift of a group)
→ CCC1=CCC=[N+](C=O)[CH-]1: ΔE = 1.51 eV  (hydrogen shift)
→ CC[C@@H]1C=C[C@@H]2[C@H]1N2C=O: ΔE = 1.08 eV
→ CC[C@@]12C=C[C@H]3O[C@@H]1N3C2: ΔE = 2.57 eV

From C=NCC1OCCO1
→ C=N/C=C/OCCO: ΔE = 0.44 eV
→ C=[NH+][CH-]C1OCCO1: ΔE = 1.24 eV  ([1,2] hydrogen shift)
→ C1CN2COC(C2)O1: ΔE = -0.53 eV
→ C1CO1.C=NCC=O: ΔE = 1.54 eV
→ C=COC(O)CN=C: ΔE = 0.21 eV
→ C=NCCOCC=O: ΔE = 0.29 eV